Loss of methanol, calculated (electronic energies, gas phase; products apart; closed-shell steps only; machine-learned potential)

reaction energy in kcal/mol
- CO[C@H]1CCC[C@]1(Cl)C(C)=O → CC(=O)C1(Cl)C=CCC1.CO: 15.3 ± 0.8
- CON(CO)C(C)O → CC(O)/N=C\O.CO: -27.3 ± 0.6
- COSCC(C)C → CC(C)C=S.CO: 6.7 ± 0.5
- C=NOC1(OC)CCOC1 → C=NOC1=COCC1.CO: 24.5 ± 0.7
- CO/C(O)=C/C=O → CO.O=C=CC=O: 27.3 ± 0.3
- C=CC(CCl)(N=C)OC → C=C/C(=C\Cl)N=C.CO: 14.0 ± 0.6